[1,4] hydrogen shift, calculated barrier and reaction energy (electronic energies, gas phase; machine-learned potential)

barrier, reaction energy in kcal/mol
- CC(=O)C([O-])CO → CC(=O)C(O)C[O-]: 1.9 ± 0.3, +0.6 ± 0.3
- O=CCC(=O)C[O-] → O=C(/C=C/[O-])CO: 5.0 ± 0.3, -30.5 ± 0.3
- O=C(C[O-])Cc1ccco1 → [O-]/C(=C\c1ccco1)CO: 9.2 ± 0.4, -22.8 ± 0.4
- N#Cc1ccc(CC(=O)C[O-])cc1 → N#Cc1ccc(/C=C(/[O-])CO)cc1: 9.9 ± 0.9, -22.7 ± 0.9
- CC(=O)CC([O-])C(=O)C[SiH3] → CC(=O)CC(O)/C([O-])=C/[SiH3]: 10.9 ± 0.7, -18.6 ± 0.7
- Nc1ccc(CC(=O)C[O-])cc1 → Nc1ccc(/C=C(\[O-])CO)cc1: 12.6 ± 0.8, -19.2 ± 0.8
- C=CCCC(=O)C[O-] → C=CC/C=C(\[O-])CO: 14.5 ± 0.3, -12.0 ± 0.3
- O=C(C[O-])CC1CC1 → [O-]/C(=C\C1CC1)CO: 15.0 ± 0.3, -11.5 ± 0.3
- CC(=O)C([O-])C(C)(C)C → C=C([O-])C(O)C(C)(C)C: 15.6 ± 0.4, -8.9 ± 0.4
- COCC(=O)C[O-] → CO/C=C(\[O-])CO: 15.8 ± 0.3, -10.0 ± 0.3
- CC(=O)C([O-])C(C)=O → C=C([O-])C(O)C(C)=O: 15.9 ± 0.3, -9.8 ± 0.3
- C=CC([O-])C(=O)CCC#N → C=CC(O)/C([O-])=C/CC#N: 16.5 ± 0.7, -11.9 ± 0.7
- C=C(C)C([O-])C(C)=O → C=C(C)C(O)C(=C)[O-]: 16.8 ± 0.3, -9.0 ± 0.3
- CC(=O)[C@@H]([O-])[C@@H]1CO1 → C=C([O-])[C@@H](O)[C@@H]1CO1: 16.9 ± 0.4, -9.4 ± 0.3
- CC(=O)C([O-])c1ccc(C#N)cc1 → CC(=O)C(O)c1[c-]cc(C#N)cc1: 17.0 ± 0.9, +14.8 ± 0.9
- CC(=O)C([O-])c1ccc(F)cc1 → CC(=O)C(O)c1[c-]cc(F)cc1: 17.6 ± 0.8, +15.7 ± 0.8
- CC(=O)C([O-])c1ccc(C(F)(F)F)cc1 → C=C([O-])C(O)c1ccc(C(F)(F)F)cc1: 18.7 ± 1.1, -4.7 ± 1.1
- CC(=O)C([O-])c1ccc(C)cc1 → CC(=O)C(O)c1[c-]cc(C)cc1: 19.2 ± 0.5, +17.8 ± 0.5
- NCC(=O)C([O-])C(=O)O → N/C=C(\[O-])C(O)C(=O)O: 19.9 ± 0.6, -6.1 ± 0.6
- CC(=O)C([O-])P(C)C → C=C([O-])C(O)P(C)C: 20.0 ± 0.6, +4.0 ± 0.6
- C=CC([O-])C(=O)CCC#N → [CH-]=CC(O)C(=O)CCC#N: 22.5 ± 0.7, +21.9 ± 0.7
- CC#CC([O-])C(=O)COC → CC#CC(O)/C([O-])=C\OC: 22.8 ± 0.4, -5.8 ± 0.4
- CC(=O)C([O-])F → C=C([O-])C(O)F: 26.0 ± 0.4, +3.6 ± 0.4
- C=C(N=O)C([SiH3])OC → C=C([NH+]=O)C([SiH2-])OC: 45.5 ± 2.1, +28.9 ± 2.1
- CC(O)C#CN[SiH3] → CC(O)/C=[C-]/[NH+]=[SiH2]: 46.2 ± 0.5, +30.9 ± 2.1